Easiest reactions found, calculated (gas phase, no zero-point energy; reactants and products apart; closed-shell steps only; machine-learned potential)

{
 "reactant": "C/C=C(\\Cl)[C@H]1N=C[C@H]1F",
 "reactions_kcal_mol": [
  {
   "product": "C/C=C(Cl)/C=N\\C=C\\F",
   "barrier": 30.2,
   "reaction_energy": -5.3,
   "error": 0.6,
   "type": "ring opening"
  }
 ]
}

---

{
 "reactant": "CCCC1C=NN=C1",
 "reactions_kcal_mol": [
  {
   "product": "CCCC1=CN=NC1",
   "barrier": 28.1,
   "reaction_energy": 1.2,
   "error": 0.6,
   "type": "[1,5] hydrogen shift"
  },
  {
   "product": "CCCC1C=CN=N1",
   "barrier": 43.1,
   "reaction_energy": 2.6,
   "error": 0.6,
   "type": "[1,5] shift of a group"
  },
  {
   "product": "C1C[C@H]2CN=N[C@H]2C1",
   "barrier": 62.9,
   "reaction_energy": -12.3,
   "error": 0.6
  },
  {
   "product": "CCCC1[C]NN=C1",
   "barrier": 74.6,
   "reaction_energy": 27.2,
   "error": 0.6,
   "type": "[1,2] hydrogen shift"
  },
  {
   "product": "C1=NN[C@H]2CCC[C@@H]12",
   "barrier": 86.0,
   "reaction_energy": -13.3,
   "error": 0.6
  }
 ]
}

---

{
 "reactant": "CC1(P)NCS1.CN(C)BO",
 "reactions_kcal_mol": [
  {
   "product": "CN(C)BOC[NH2+]C(C)(P)[S-]",
   "barrier": 50.2,
   "reaction_energy": 4.2,
   "error": 0.8
  }
 ]
}

---

{
 "reactant": "C#CCPOC.NC1=CCSN1",
 "reactions_kcal_mol": [
  {
   "product": "C=C(CPOC)C1CSNC1=N",
   "barrier": 28.6,
   "reaction_energy": -43.3,
   "error": 0.8,
   "type": "addition"
  },
  {
   "product": "COPC/C=C/C1CSN=C1N",
   "barrier": 28.6,
   "reaction_energy": -53.1,
   "error": 0.8,
   "type": "addition"
  },
  {
   "product": "COPC/C=C/C1CSNC1=N",
   "barrier": 33.1,
   "reaction_energy": -43.8,
   "error": 0.8,
   "type": "addition"
  },
  {
   "product": "C=C(CPOC)C1(N)C=CSN1",
   "barrier": 44.3,
   "reaction_energy": -35.2,
   "error": 0.8,
   "type": "addition"
  }
 ]
}

---

{
 "reactant": "CON(SC)C(C)/C(C)=C\\N",
 "reactions_kcal_mol": [
  {
   "product": "C/C=C(\\C)C=N.CONSC",
   "barrier": 47.1,
   "reaction_energy": 17.2,
   "error": 0.8
  },
  {
   "product": "C.CON(/C=C(\\C)C=N)SC",
   "barrier": 67.1,
   "reaction_energy": 14.6,
   "error": 0.8,
   "type": "loss of methane"
  },
  {
   "product": "CON(SC)[C@H](C)[C@H](C)C=N",
   "barrier": 71.8,
   "reaction_energy": 1.5,
   "error": 0.8,
   "type": "[1,3] hydrogen shift"
  }
 ]
}

---

{
 "reactant": "C[Si](C)(C)/C=C/C=C=O",
 "reactions_kcal_mol": [
  {
   "product": "C#CO.C#C[Si](C)(C)C",
   "barrier": 78.3,
   "reaction_energy": 63.7,
   "error": 0.7
  },
  {
   "product": "CC(=O)/C=C\\C=[Si](C)C",
   "barrier": 82.3,
   "reaction_energy": 18.5,
   "error": 0.7,
   "type": "[1,5] shift of a group"
  },
  {
   "product": "C=CC=C=O.C=[Si](C)C",
   "barrier": 87.1,
   "reaction_energy": 54.1,
   "error": 0.6
  },
  {
   "product": "C[Si]1(C)CC1/C=C/C=O",
   "barrier": 92.1,
   "reaction_energy": 15.5,
   "error": 2.1
  },
  {
   "product": "C[Si]1(C)CC=CC(=O)C1",
   "barrier": 92.8,
   "reaction_energy": -23.0,
   "error": 0.6
  }
 ]
}

---

{
 "reactant": "C#CCSC#N.C=C1CCN1O",
 "reactions_kcal_mol": [
  {
   "product": "C#CCSC(=N)CC1=CCN1O",
   "barrier": 29.1,
   "reaction_energy": -11.1,
   "error": 0.9,
   "type": "addition"
  },
  {
   "product": "C#CCSC(=N)ON1CCC1=C",
   "barrier": 49.3,
   "reaction_energy": -14.3,
   "error": 0.8,
   "type": "addition"
  }
 ]
}

---

{
 "reactant": "C=COCCP.CC#C[SiH2]O",
 "reactions_kcal_mol": [
  {
   "product": "CC#C[SiH2]OCCOCCP",
   "barrier": 63.6,
   "reaction_energy": -11.4,
   "error": 0.8,
   "type": "addition"
  }
 ]
}